Calculated barriers (gas phase, electronic energies; relative to separate molecules; closed-shell steps only; from a machine-learned potential)

reactant: C=C(CO)CF
product: OCC1(F)CC1
barrier: 2.98 ± 0.09 eV

reactant: C=C(CO)CF
product: CC1(CF)CO1
barrier: 3.01 ± 0.02 eV

reactant: C=C(CO)CF
product: C/C(=C/F)CO
barrier: 3.26 ± 0.02 eV

reactant: C=C(CO)CF
product: C=C(C=O)CF.[H][H]
barrier: 3.99 ± 0.02 eV

reactant: C=C(CO)CF
product: C=CCF.C=O
barrier: 4.05 ± 0.02 eV

reactant: C=C1CC1(C)N.CC(N)CNS
product: C[C@@H](N)CN(S)C[C@@H]1C[C@]1(C)N
barrier: 2.03 ± 0.04 eV

reactant: C/N=N\C(=C=S)CO
product: C=N/N=C(\C=S)CO
barrier: 0.90 ± 0.03 eV

reactant: C=CC1=C(C)COC1
product: C=C1COC/C1=C/C
barrier: 1.81 ± 0.02 eV

reactant: C=CC1=C(C)COC1
product: CC12CC=C1COC2
barrier: 2.42 ± 0.01 eV

reactant: C=C(N)/C=N\C(=O)SS
product: C=C1C=NC(O)(SS)N1
barrier: 1.86 ± 0.03 eV

reactant: C=C(N)/C=N\C(=O)SS
product: N=C1C=NC(O)(SS)C1
barrier: 2.37 ± 0.03 eV

reactant: C=C(N)/C=N\C(=O)SS
product: NC1=CC1/N=C(\O)SS
barrier: 2.68 ± 0.03 eV

reactant: CC(C)(C#N)C1(S)CO1
product: CC(C)(C#N)C(=S)CO
barrier: 1.49 ± 0.03 eV

reactant: CC(C)(C#N)C1(S)CO1
product: CC(C)(C#N)C(=O)CS
barrier: 2.05 ± 0.03 eV

reactant: CC(C)(C#N)C1(S)CO1
product: CC(C)=C=N.S=C1CO1
barrier: 2.59 ± 0.03 eV

reactant: CC(C)(C#N)C1(S)CO1
product: CC1(C)C(=N)SC12CO2
barrier: 2.69 ± 0.03 eV

reactant: CC(C)(C#N)C1(S)CO1
product: CC1(C)[C]NSC12CO2
barrier: 2.77 ± 0.03 eV

reactant: CC(C)(C#N)C1(S)CO1
product: COC(=S)C(C)(C)C#N
barrier: 3.02 ± 0.03 eV

reactant: CC(C)(C#N)C1(S)CO1
product: CC(C)C#N.S=C1CO1
barrier: 3.91 ± 0.03 eV

reactant: CC(=N)C(C)CC(C)C
product: C=C(N)C(C)CC(C)C
barrier: 2.93 ± 0.03 eV

reactant: CC(=N)C(C)CC(C)C
product: C[C@@H]1C[C@@H](C)[C@@](C)(N)C1
barrier: 3.86 ± 0.03 eV

reactant: CC(=N)C(C)CC(C)C
product: CC#N.CCCC(C)C
barrier: 4.39 ± 0.03 eV

reactant: CC1(O)NN1F.CCN(S)C#N
product: CCN(S)C(=N)OC1(C)NN1F
barrier: 1.94 ± 0.04 eV